Computed activation energies (electronic energies, gas phase; relative to the pair in contact; from a machine-learned potential, ±3 kJ/mol)

C=CCF.C[C+](C)C

| product | barrier (kJ/mol) |
|---|---|
| C.C=C(CF)[C+](C)C | 158 |

CC(=O)OC(=O)CC(C)(C)C.[Cl-]

| product | barrier (kJ/mol) |
|---|---|
| CC(=O)Cl.CC(C)(C)CC(=O)[O-] | 101 |